Easiest reactions found, calculated (gas phase, no zero-point energy; products apart; ±0.4 kcal/mol)

Reactant: O=CC1=C(S)C1
Product: O/C=C1/CC1=S
Barrier: 15.7 kcal/mol
Reaction energy: -1.8 kcal/mol

Reactant: O=CC1=C(S)C1
Product: C=C([C]S)C=O
Barrier: 35.0 kcal/mol
Reaction energy: 14.8 kcal/mol

Reactant: O=CC1=C(S)C1
Product: O=C[C@@]12C[C@@H]1S2
Barrier: 48.0 kcal/mol
Reaction energy: -8.4 kcal/mol

Reactant: O=CC1=C(S)C1
Product: CC(=C=S)C=O
Barrier: 49.8 kcal/mol
Reaction energy: -34.4 kcal/mol

Reactant: O=CC1=C(S)C1
Product: O/C=C1C=C\1S
Barrier: 58.9 kcal/mol
Reaction energy: 18.4 kcal/mol

Reactant: O=CC1=C(S)C1
Product: SC12CC1=CO2
Barrier: 61.8 kcal/mol
Reaction energy: 51.8 kcal/mol

Reactant: O=CC1=C(S)C1
Product: O=CC1=CC1=S.[H][H]
Barrier: 67.0 kcal/mol
Reaction energy: 31.7 kcal/mol